Computed reactions, easiest found (electronic energies, gas phase; products apart)

product, barrier, reaction energy (kcal/mol)

Reactions of CP(C)N(C(=O)O)C1CO1
C[PH](C)=NC1CO1.O=C=O	24.5 ± 0.7	11.5 ± 0.7  (loss of carbon dioxide)
CP(C)/N=C(\O)OCC=O	40.5 ± 0.7	1.3 ± 0.7
CP(C)NC1CO1.O=C=O	42.5 ± 0.7	-1.1 ± 0.7  (loss of carbon dioxide)
C=PC.OC(O)=NC1CO1	52.1 ± 0.7	46.6 ± 0.7
CP(C)N=C=O.O=CCO	53.0 ± 0.7	-0.1 ± 0.7
CP(C)N(CC=O)C(=O)O	53.9 ± 0.7	-20.4 ± 0.7
CP(C)N1C(=O)OCC1O	56.2 ± 0.7	-26.1 ± 0.7
CC(=O)N(C(=O)O)P(C)C	59.1 ± 2.1	-31.9 ± 0.7